Substitution at oxygen, calculated barrier and reaction energy (electronic energies, gas phase; reactants and products apart; closed-shell steps only)

(barrier, reaction energy; kcal/mol)
- C=[O+][O-].CCl → C=O.C[Cl+][O-]: 18.9 ± 0.4, -7.8 ± 0.4
- C=[N+](C)[O-].COCCCl → C=NC.C[O+]([O-])CCCl: 71.7 ± 0.6, 64.8 ± 0.6
- O=[N+]([O-])CCl.P → O=NCCl.O=[PH3]: 52.9 ± 0.5, -21.4 ± 0.4
- C=[N+](C)[O-].ClCc1cccs1 → C=NC.O=S1C=CC=C1CCl: 80.1 ± 2.2, 6.7 ± 0.8
- C#N.O=[N+]([O-])CCl → C#[N+][O-].O=NCCl: 94.1 ± 0.6, 41.9 ± 0.5
- C#[N+][O-].SCCl → C#N.O=[SH]CCl: 49.2 ± 0.4, -26.6 ± 0.4
- C#[N+][O-].COCCCl → C#N.C[O+]([O-])CCCl: 92.8 ± 2.1, 45.7 ± 0.6
- C=[N+](C)[O-].CS(=O)CCl → C=NC.CS(=O)(=O)CCl: 42.4 ± 0.6, -43.0 ± 0.6
- FC(F)(F)OCCl.O=[N+]([O-])O → O=NO.[O-][Cl+]COC(F)(F)F: 81.8 ± 0.8, 60.9 ± 0.8
- C#[N+][O-].NCCl → C#N.[O-][NH2+]CCl: 52.5 ± 0.4, 9.4 ± 0.4
- C#[N+][O-].NCCCl → C#N.[O-][NH2+]CCCl: 49.9 ± 0.5, 2.9 ± 0.5